Loss of propene: 12 computed examples (electronic energies, gas phase; products apart; closed-shell steps only)

(barrier, reaction energy; eV)
- C=CCC(C)CNC → C/C=C/NC.C=CC: 2.50 ± 0.02, 0.83 ± 0.02
- CC(C)C(C)(C)C=N → C=CC.CC(C)=CN: 2.36 ± 0.02, 1.08 ± 0.02
- C=C(C)C(N)(N)F → C=CC.N=C(N)F: 4.16 ± 0.02, 0.61 ± 0.02
- CCC/N=C(/F)Cl → C=CC.N=C(F)Cl: 3.46 ± 0.02, 0.87 ± 0.02
- CC(C)C#[N+][O-] → C=CC.[C-]#[N+]O: 2.61 ± 0.02, 1.91 ± 0.02
- C=CCC(C)CNC → C=CC.C=CCNC: 2.71 ± 0.03, 1.06 ± 0.02
- C=C(Cl)C(C)C(C)C → C/C=C(/C)Cl.C=CC: 2.53 ± 0.02, 0.97 ± 0.02
- CCCC(C#N)(C=O)N=S → C=CC.N#C/C(C=O)=N\S: 1.43 ± 0.09, 0.18 ± 0.09
- C=C(C)N(C=O)C(C)C → C=C(C)/N=C/O.C=CC: 2.56 ± 0.03, 1.28 ± 0.03
- C=C(C)N(C=O)C(C)C → C=C(C)/N=C\O.C=CC: 2.92 ± 0.03, 1.34 ± 0.03
- CC(C)C[SiH2]O → C=CC.C[SiH2]O: 4.67 ± 0.02, 0.90 ± 0.02
- C=C=C(BCC)C(C)C → C=CC.CC#CBCC: 2.47 ± 0.03, 0.80 ± 0.03